Calculated relative energies of isomers, eV (gas phase, no zero-point energy; best shapes found; from a machine-learned potential, ±0.03 eV)

C=C(C)/[B-](=C\[N+]#N)CC  0.00
CCB1C=NN2CC12C  0.61
CC[B-]1=C=[NH+]N2CC12C  2.41

CC1=C2CN3C[C@@H]3[C@H]2C(=O)O1  0.00
CC/N=C/C(=C=C=O)C(C)=O  0.90
CC(=O)C(=C=C=O)CN1CC1  1.71
C=C([O-])C1=CC(=O)[N+]2(CC2)C1  1.92

C=CC1OC(C)=CC1=N  0.00
CC#CC(=N)C(=O)CC  0.73
C=CC(O)C(=N)C#CC  1.28
CC(=C=C=N)C/C=C\O  1.61
CC#CC1=N[C@@H](C)[C@H]1O  1.65
CC1=C=C2NC[C@@H]1[C@@H]2O  3.55
CC1=C=C2NC[C@@H]1[C@H]2O  3.85

SC1CCCNN1  0.00
SCC1CCNN1  0.19
[S-]C1CCCN[NH2+]1  0.76
NNCCCC=S  0.77
S[C-]1CCC[NH2+]N1  2.79
SC1CC[CH-]N[NH2+]1  3.21

CCCS(=O)(=O)O  0.00
CCC=S(=O)(O)O  2.23
O=S1(O)(O)CCC1  2.45

N=C(CN)CCP=O  0.00
NCC1=NOPCC1  1.16
NCC(CC=P)N=O  3.04